Calculated relative energies of isomers, kJ/mol (electronic energies, gas phase; best shapes found; machine-learned potential)

[O-]CC(Br)CF  0
OC[C-](Br)CF  56 ± 2
OCC(Br)[CH-]F  103 ± 2

CB(C)NCC[Si](C)(C)C  0
C[B-]1(C)[NH2+]C1C[Si](C)(C)C  113 ± 3
C[BH-](C)/[NH+]=C\C[Si](C)(C)C  127 ± 3

OCC1CCCNC1  0
OC1CCCCNC1  8 ± 2
C=NCC(CC)CO  60 ± 2
C=CCC(CN)CO  69 ± 2
OCC1CC[CH-][NH2+]C1  252 ± 2

CNC(C=N)PC  0
CNCC1NP1C  11 ± 2
CN[C@@H]1[C@@H](N)P1C  18 ± 2
C[NH2+]C([C-]=N)PC  257 ± 2

[O-]CC(Br)c1ccco1  0
OC[C-](Br)c1ccco1  25 ± 3
OCC(Br)c1[c-]cco1  44 ± 3
OCC(Br)c1c[c-]co1  85 ± 3
O[CH-]C(Br)c1ccco1  140 ± 3

CCC(=O)C(C)(CO)C(C)=S  0
C/C=C(/O)C(C)(CO)C(C)=S  59 ± 3
C=C1SO[C@@H](CC)[C@@]1(C)CO  71 ± 3

CC(C=C=S)NOC#N  0
CC(=C=CS)NOC#N  49 ± 3
CC(NOC#N)C1=CS1  117 ± 3

COCC(Br)S(=O)[O-]  0
CS(=O)([O-])=C(Br)CO  52 ± 2
CS(=O)(=O)C(Br)C[O-]  56 ± 2
C=S(=O)([O-])C(Br)CO  58 ± 2
CS1(=O)([O-])OCC1Br  143 ± 2

CC1CCCC1=O  0
CC1COC12CC2  212 ± 1
CC(CO)C1=CC1  270 ± 1
C[C-]1C[OH+]C12CC2  588 ± 1

C[C@H](O)[C@@H](N)C(=O)C#CSN  0
C=CC(N)C(O)(O)C#CSN  41 ± 3
C[C@@H]1OC(SN)=C=C(O)[C@@H]1N  49 ± 3
C[C@@H]1O[C@@](O)(C#CSN)[C@@H]1N  54 ± 3
C[C@@H]1O[C@]2(O/C2=C/SN)[C@@H]1N  76 ± 3